Easiest reactions found, calculated (gas phase, no zero-point energy; products apart; closed-shell steps only; machine-learned potential)

{"reactant": "CS(=O)(=O)O[C@H]1C[C@@H](O)CO1", "reactions_kcal_mol": [{"product": "CS(=O)(=O)O.OC1C=COC1", "barrier": 34, "reaction_energy": 18, "error": 1}, {"product": "CS(=O)(=O)OC1CC=CO1.O", "barrier": 71, "reaction_energy": 12, "error": 1, "type": "loss of water"}, {"product": "CS(=O)(=O)OC1C=CCO1.O", "barrier": 72, "reaction_energy": 12, "error": 1, "type": "loss of water"}, {"product": "CS(=O)(=O)O/C=C\\C(O)CO", "barrier": 87, "reaction_energy": 14, "error": 1}, {"product": "COC(CC=O)OS(C)(=O)=O", "barrier": 93, "reaction_energy": 8, "error": 1}]}


{"reactant": "CP(C)(=O)[C@H]1C[C@H](Cl)CO1", "reactions_kcal_mol": [{"product": "CP(C)(O)=C1CC(Cl)CO1", "barrier": 65, "reaction_energy": 42, "error": 1, "type": "[1,3] hydrogen shift"}, {"product": "C=C(Cl)CC(O)P(C)(C)=O", "barrier": 82, "reaction_energy": 7, "error": 1}, {"product": "CP(C)(O)=CCC(Cl)C=O", "barrier": 87, "reaction_energy": 30, "error": 2}]}


{"reactant": "[N-]=[N+]=N[C@H]1C[C@@H](Br)CO1", "reactions_kcal_mol": [{"product": "BrC1CN=COC1.N#N", "barrier": 35, "reaction_energy": -56, "error": 1, "type": "loss of nitrogen"}]}


{"reactant": "CC[C@H]1CO[C@@H](OS(=O)(=O)O)C1", "reactions_kcal_mol": [{"product": "CC[C@H]1CO[C@@H]([OH+]S(=O)(=O)[O-])C1", "barrier": 40, "reaction_energy": 16, "error": 1, "type": "[1,3] hydrogen shift"}, {"product": "CCC(C=O)CCOS(=O)(=O)O", "barrier": 102, "reaction_energy": 9, "error": 2}]}